Computed reactions, easiest found (electronic energies, gas phase; relative to the pair in contact; products in contact; machine-learned potential)

reaction, barrier, reaction energy (kcal/mol)
CC#CCCl.O=P([O-])(O)O>>CC#CCOP(=O)(O)O.[Cl-]  19.3 ± 0.7  2.9 ± 0.7
CC#CCCl.O=P([O-])(O)O>>C=C=C=C.O=P(O)(O)O.[Cl-]  31.2 ± 0.7  6.0 ± 0.7
CC#CCCl.O=P([O-])(O)O>>C=C=C(C)OP(=O)(O)O.[Cl-]  32.9 ± 0.7  3.5 ± 0.7
C=CCCCl.[CH2-]C#N>>C=CCCCC#N.[Cl-]  10.2 ± 0.6  -49.8 ± 0.6
C=CCCCl.[CH2-]C#N>>C=CC=C.CC#N.[Cl-]  12.4 ± 0.6  -38.3 ± 0.6
C=CCCCl.[CH2-]C#N>>C=C=NCCC=C.[Cl-]  16.7 ± 0.6  -15.9 ± 0.6
C=CCCCl.[CH2-]C#N>>[CH2-]C(CC#N)CCCl  19.4 ± 0.6  10.8 ± 0.6
C=CCCCl.[CH2-]C#N>>N#CCC[CH-]CCCl  19.8 ± 0.6  6.8 ± 0.6
C=CCCCl.[CH2-]C#N>>C=CC[CH-]Cl.CC#N  22.9 ± 0.6  18.8 ± 0.6
C=CCCCl.[CH2-]C#N>>C=[C-]CCCl.CC#N  26.3 ± 0.6  23.0 ± 0.6
FC(F)(F)c1ccc(CCl)cc1.[OH-]>>FC(F)(F)c1ccc([CH-]Cl)cc1.O  4.2 ± 0.9  -9.1 ± 0.9
FC(F)(F)c1ccc(CCl)cc1.[OH-]>>OCc1ccc(C(F)(F)F)cc1.[Cl-]  8.7 ± 0.9  -40.1 ± 0.9
CP(C)CCl.[Br-]>>CP(C)CBr.[Cl-]  21.6 ± 0.4  7.0 ± 0.5
CP(C)CCl.[Br-]>>C=PC.CBr.[Cl-]  58.7 ± 0.4  30.5 ± 0.6
CP(C)CCl.[Br-]>>CP(C)Br.[CH2-]Cl  82.0 ± 0.6  63.6 ± 0.7
FC(F)(F)CCl.[BH4-]>>B.CC(F)(F)F.[Cl-]  23.0 ± 0.5  -15.8 ± 0.5
FC(F)(F)CCl.[BH4-]>>[BH3-]C(Cl)C(F)(F)F.[H][H]  58.3 ± 0.5  -5.2 ± 0.5
COC(=O)CCl.[OH-]>>O.[CH2-]OC(=O)CCl  4.9 ± 0.5  2.7 ± 0.5
ClCc1cccs1.[Br-]>>BrCc1cccs1.[Cl-]  14.8 ± 0.6  2.4 ± 0.6
ClCc1cccs1.[Br-]>>C=C1C=CC(Br)S1.[Cl-]  27.0 ± 0.6  17.2 ± 0.7
ClCc1cccs1.[Br-]>>C=C1SC=CC1Br.[Cl-]  29.3 ± 0.6  20.8 ± 0.8
ClCc1cccs1.[Br-]>>[S-]/C=C\C=C(\Br)CCl  61.6 ± 0.6  35.2 ± 0.6
Nc1ccc(CCl)cc1.[BH4-]>>B.Cc1ccc(N)cc1.[Cl-]  17.7 ± 0.7  -13.1 ± 0.7
Nc1ccc(CCl)cc1.[BH4-]>>[BH3-]C1C=C(N)CC=C1CCl  53.5 ± 0.7  3.3 ± 0.7
OCCl.[CH2-]C#N>>C=C=N.C=O.[Cl-]  3.5 ± 0.4  -0.3 ± 0.4
OCCl.[CH2-]C#N>>C=O.CC#N.[Cl-]  5.6 ± 0.4  -31.6 ± 0.4
C#CCCCl.[F-]>>C#CC=C.F.[Cl-]  1.4 ± 0.4  -30.2 ± 0.4
C#CCCCl.[F-]>>C#CCCF.[Cl-]  9.8 ± 0.4  -24.3 ± 0.4
C#CCCCl.[F-]>>F.[C-]#CCCCl  12.4 ± 0.4  -3.7 ± 0.4
C#CCCCl.[F-]>>[CH-]=C(F)CCCl  16.0 ± 0.4  13.3 ± 0.4
C#CCCCl.[F-]>>F/C=[C-]\CCCl  16.2 ± 0.4  15.1 ± 0.4
CC#CCCl.CC#[O+]>>CC1=[O+]CC(Cl)=C1C  5.3 ± 0.6  -59.7 ± 0.6
CC#CCCl.CC#[O+]>>CC(=[OH+])C(C)=C=CCl  5.5 ± 0.6  -23.6 ± 0.6
CC#CCCl.CC#[O+]>>CC1=[O+]CC=C1CCl  16.9 ± 0.6  -54.7 ± 0.6
C=CCCCl.CC#[O+]>>C=C=[O+]C(C)CCCl  21.2 ± 0.6  6.9 ± 0.6
C=CCCCl.CC#[O+]>>C=C=[O+]CCCCCl  25.0 ± 0.6  10.0 ± 0.6
C=CCCCl.CC#[O+]>>C=CC/C(C)=[O+]\CCl  27.3 ± 0.6  -12.0 ± 0.6
C=CCCCl.CC#[O+]>>[O+]#CCCCCCCl  38.0 ± 0.6  -26.0 ± 0.6